Loss of carbon dioxide: 6 computed examples (gas phase, electronic energies; products apart; closed-shell steps only; from a machine-learned potential)

reaction energy, barrier in kcal/mol
CC(=O)/C(=C\O)C(=O)O | CC(=O)/C=C\O.O=C=O | -2.1 ± 0.4 | 64.7 ± 0.4
CC(C)C(C)(CCl)C(=O)O | CC(C)C(C)CCl.O=C=O | -5.6 ± 0.7 | 76.3 ± 0.7
CC(C)(/C=C/Br)C(=S)C(=O)O | CC(C)(C=S)/C=C/Br.O=C=O | -8.2 ± 0.8 | 72.0 ± 0.8
O=C(O)C12CCBCC1=CO2 | B1CCC2=C(C1)CO2.O=C=O | -5.8 ± 0.8 | 49.3 ± 0.8
O=C(O)OCCS | O=C=O.OCCS | -0.9 ± 0.5 | 46.1 ± 0.5
NC1(C(=O)O)CC=N1 | NC1=NCC1.O=C=O | -15.1 ± 0.6 | 53.9 ± 0.6